Isomers, calculated energies in kcal/mol (gas phase, electronic energies; best shapes found; ±0.6 kcal/mol)

CC1CCC(F)=NC1 < C=N/C(F)=C\CCC < C=CCCC(F)N=C
0.0, 27.7, 29.8

CC1=NN=CCC1(C)C < C=C1NN=CCC1(C)C < CC1=C(C)N=NC(C)C1 < CC1N=NC=CC1(C)C < C=C/N=N/C(C)=C(C)C < CC1=NN[C]CC1(C)C
0.0, 0.2, 5.6, 10.1, 19.2, 29.2

CNC(=O)C(N)OC(C)=O < CC(=O)N(C)C(=O)C(N)O < CNC(=O)[C@@H]1N[C@@](C)(O)O1 < CN/C(O)=C(/N)OC(C)=O < C=C(O)OC(N)C(=O)NC
0.0, 7.4, 23.4, 25.6, 28.7

CNC(=O)C(N)CF < C/N=C(/O)C(N)CF < CN[C@@]1(O)N[C@@H]1CF < CNC(=O)C([NH3+])[CH-]F
0.0, 19.0, 39.2, 66.4

N=C/C(N)=C/CO < N=C/C(N)=C\CO < N/C=C(/N)C1CO1 < N[C]/C(N)=C/CO
0.0, 5.8, 22.0, 37.2

CC(P)/N=C(\Br)C(=O)Cl < C[C@@H]1PN1[C@@H](Br)C(=O)Cl < CC1PN1/C(Br)=C(\O)Cl
0.0, 1.3, 23.4

C[C@@H]1OCC(=N)[C@@H](C)S1 < C/C=C(\N)COC(C)=S < CO[C@@H](C)S[C@H](C)C#N < CCSC(C)OCC#N
0.0, 2.8, 3.6, 5.5

C=COC(=C)/C(C)=N/C < C=COC1=C(C)N(C)C1 < C=COC1=C([CH2-])[NH+](C)C1
0.0, 17.6, 66.1

C1CC2CCN=NN2C1 < C1CC2(C1)CCN=NN2 < [N-]=[N+]=NCCC1CCC1 < N=N/N=C/CC1CCC1 < N=N/N=C\CC1CCC1
0.0, 15.2, 20.0, 29.7, 31.9

C/C(=C\S)CCl < CC(C=S)CCl < C=C(C)C(S)Cl
0.0, 1.3, 3.5